Lowest calculated barriers found (gas phase, electronic energies; reactants and products apart; closed-shell steps only; from a machine-learned potential)

reactant: NC(F)(S)C(O)(O)CO
product: [NH3+]C(F)([S-])C(O)(O)CO
reaction energy: +14.7 ± 0.6 kcal/mol
barrier: 33.4 ± 0.6 kcal/mol

reactant: NC(F)(S)C(O)(O)CO
product: F.NC(=S)C(O)(O)CO
reaction energy: -0.8 ± 0.6 kcal/mol
barrier: 33.6 ± 0.6 kcal/mol

reactant: NC(F)(S)C(O)(O)CO
product: NC(F)(S)C(=O)CO.O
reaction energy: +15.1 ± 0.6 kcal/mol
barrier: 47.6 ± 0.6 kcal/mol

reactant: NC(F)(S)C(O)(O)CO
product: F.N=C(S)C(O)(O)CO
reaction energy: +12.0 ± 0.6 kcal/mol
barrier: 48.6 ± 0.7 kcal/mol

reactant: NC(F)(S)C(O)(O)CO
product: N.O=C(CO)C(O)(F)S
reaction energy: +18.6 ± 0.6 kcal/mol
barrier: 71.0 ± 0.6 kcal/mol

reactant: CN(N)C1=CCN(S)O1
product: CN(N)C(=O)CCN=S
reaction energy: -36.4 ± 2.1 kcal/mol
barrier: 19.6 ± 0.6 kcal/mol

reactant: CN(N)C1=CCN(S)O1
product: CN(N)/C(O)=C/CN=S
reaction energy: -16.1 ± 2.1 kcal/mol
barrier: 42.3 ± 0.7 kcal/mol

reactant: CN(N)C1=CCN(S)O1
product: CN(N)c1ccno1.S
reaction energy: -22.8 ± 0.6 kcal/mol
barrier: 50.2 ± 2.1 kcal/mol

reactant: C[C@@H]1[C@@H](N)[C@@]1(O)[C@@H](C)O
product: C=C[C@@]1(O)[C@H](C)[C@H]1N.O
reaction energy: +15.9 ± 0.6 kcal/mol
barrier: 69.2 ± 0.6 kcal/mol

reactant: C[C@@H]1[C@@H](N)[C@@]1(O)[C@@H](C)O
product: C[C-]1[C@@H]([NH3+])[C@@]1(O)[C@@H](C)O
reaction energy: +58.2 ± 0.6 kcal/mol
barrier: 72.3 ± 0.6 kcal/mol

reactant: C[C@@H]1[C@@H](N)[C@@]1(O)[C@@H](C)O
product: CC=O.C[C@@H]1[C@@H](N)[C@@H]1O
reaction energy: +19.1 ± 0.6 kcal/mol
barrier: 84.5 ± 0.6 kcal/mol

reactant: C[C@@H]1[C@@H](N)[C@@]1(O)[C@@H](C)O
product: C/C(O)=C1/[C@H](C)[C@H]1N.O
reaction energy: +22.6 ± 0.6 kcal/mol
barrier: 86.5 ± 0.6 kcal/mol

reactant: CSC/C(C#N)=C/O
product: CSCC(=C=N)C=O
reaction energy: +17.3 ± 0.6 kcal/mol
barrier: 43.8 ± 0.6 kcal/mol

reactant: CSC/C(C#N)=C/O
product: C=C(C#N)CO.C=S
reaction energy: +34.5 ± 0.6 kcal/mol
barrier: 50.5 ± 0.6 kcal/mol

reactant: CSC/C(C#N)=C/O
product: C=C(C#N)C(O)SC
reaction energy: +6.6 ± 0.6 kcal/mol
barrier: 59.5 ± 2.1 kcal/mol

reactant: CSC/C(C#N)=C/O
product: C=C(C#N)C=O.CS
reaction energy: +20.7 ± 0.6 kcal/mol
barrier: 63.4 ± 0.6 kcal/mol

reactant: CSC/C(C#N)=C/O
product: CSCC(C#N)C=O
reaction energy: +0.9 ± 0.6 kcal/mol
barrier: 66.2 ± 0.6 kcal/mol

reactant: CSC/C(C#N)=C/O
product: N#C[C@@H]1CSC[C@H]1O
reaction energy: -12.9 ± 0.6 kcal/mol
barrier: 96.1 ± 0.6 kcal/mol

reactant: CNC/C=C/N=C/N
product: CNC/C=C/NC=N
reaction energy: +0.9 ± 0.6 kcal/mol
barrier: 46.6 ± 0.6 kcal/mol

reactant: CNC/C=C/N=C/N
product: CNCC/C=N\[C]N
reaction energy: +27.1 ± 0.6 kcal/mol
barrier: 50.5 ± 0.6 kcal/mol

reactant: CNC/C=C/N=C/N
product: C=CC/N=C/N.C=N
reaction energy: +21.2 ± 0.6 kcal/mol
barrier: 58.7 ± 0.6 kcal/mol

reactant: CNC/C=C/N=C/N
product: CN1CC1C/N=C/N
reaction energy: +11.7 ± 0.6 kcal/mol
barrier: 79.0 ± 0.6 kcal/mol

reactant: CNC/C=C/N=C/N
product: C=C/C=N/C(N)NC
reaction energy: +5.0 ± 0.6 kcal/mol
barrier: 92.8 ± 0.6 kcal/mol

reactant: C/C(Cl)=C/SS.C=C1CSC1N
product: C=C1CS[C@@](C)(Cl)[C@@H](SS)[C@H]1N
reaction energy: -30.4 ± 0.8 kcal/mol
barrier: 37.0 ± 0.9 kcal/mol

reactant: C/C(Cl)=C/SS.C=C1CSC1N
product: C[C@@H](Cl)[C@@H](CC1=C(N)SC1)SS
reaction energy: -27.5 ± 0.8 kcal/mol
barrier: 41.9 ± 0.9 kcal/mol

reactant: C[C@@H]1CC[C@@](C)(N)C1=O
product: C[C@@H]1CC[C@@]2(C)N[C@@]12O
reaction energy: +19.4 ± 0.6 kcal/mol
barrier: 59.4 ± 0.6 kcal/mol

reactant: C[C@@H]1CC[C@@](C)(N)C1=O
product: C=C1CCC(C)C1=O.N
reaction energy: +16.6 ± 0.6 kcal/mol
barrier: 67.9 ± 0.6 kcal/mol

reactant: C[C@@H]1CC[C@@](C)(N)C1=O
product: CC1=CCC(C)C1=O.N
reaction energy: +9.5 ± 0.6 kcal/mol
barrier: 74.2 ± 0.7 kcal/mol

reactant: C[C@@H]1CC[C@@](C)(N)C1=O
product: C[C@@H]1[C@H]2C[C@@](C)(N)[C@@]12O
reaction energy: +43.1 ± 0.6 kcal/mol
barrier: 98.6 ± 2.1 kcal/mol

reactant: C[C@@H]1CC[C@@](C)(N)C1=O
product: CCC(C)C(=O)C(C)=N
reaction energy: +11.7 ± 0.7 kcal/mol
barrier: 104.0 ± 0.6 kcal/mol

reactant: O=C(CO)CCS
product: C=C(O)CO.C=S
reaction energy: +38.9 ± 0.5 kcal/mol
barrier: 46.3 ± 0.5 kcal/mol

reactant: O=C(CO)CCS
product: OCC1(O)CCS1
reaction energy: +6.8 ± 0.5 kcal/mol
barrier: 47.3 ± 0.5 kcal/mol

reactant: O=C(CO)CCS
product: OC1(CCS)CO1
reaction energy: +20.0 ± 0.5 kcal/mol
barrier: 57.0 ± 0.5 kcal/mol

reactant: O=C(CO)CCS
product: O.O=C1CCSC1
reaction energy: -4.2 ± 0.5 kcal/mol
barrier: 68.4 ± 2.1 kcal/mol

reactant: O=C(CO)CCS
product: O/C=C(/O)CCS
reaction energy: +12.4 ± 0.5 kcal/mol
barrier: 70.9 ± 0.5 kcal/mol

reactant: O=C(CO)CCS
product: OCC1CCSO1
reaction energy: +14.5 ± 0.5 kcal/mol
barrier: 91.6 ± 0.5 kcal/mol

reactant: O=C(CO)CCS
product: CCSC(=O)CO
reaction energy: -6.5 ± 0.5 kcal/mol
barrier: 94.4 ± 0.5 kcal/mol

reactant: O=C(CO)CCS
product: C=O.O=CCCS
reaction energy: +25.6 ± 0.5 kcal/mol
barrier: 107.5 ± 0.5 kcal/mol

reactant: CNSCN(C)OC
product: C/N=C\SNC.CO
reaction energy: -21.9 ± 0.6 kcal/mol
barrier: 56.6 ± 0.6 kcal/mol

reactant: CNSCN(C)OC
product: C/N=C/SNC.CO
reaction energy: -23.7 ± 0.6 kcal/mol
barrier: 57.3 ± 0.6 kcal/mol

reactant: CNSCN(C)OC
product: C=NCSNC.CO
reaction energy: -16.6 ± 0.6 kcal/mol
barrier: 61.2 ± 0.6 kcal/mol

reactant: O=C1CC=C(S)O1
product: O=C1CCC(=S)O1
reaction energy: -10.6 ± 0.5 kcal/mol
barrier: 53.5 ± 0.5 kcal/mol

reactant: O=C1CC=C(S)O1
product: O=C/C=C\C(=O)S
reaction energy: +12.5 ± 0.5 kcal/mol
barrier: 58.2 ± 0.5 kcal/mol

reactant: O=C1CC=C(S)O1
product: O=C=CCC(=O)S
reaction energy: +12.1 ± 0.5 kcal/mol
barrier: 59.3 ± 0.5 kcal/mol

reactant: O=C1CC=C(S)O1
product: Oc1ccc(S)o1
reaction energy: +12.8 ± 0.5 kcal/mol
barrier: 78.1 ± 0.5 kcal/mol

reactant: CC(CCl)=C1CC1
product: C=C(C)C1=CC1.Cl
reaction energy: +29.2 ± 0.5 kcal/mol
barrier: 53.8 ± 0.5 kcal/mol

reactant: CC(CCl)=C1CC1
product: C=C/C=C(/C)CCl
reaction energy: -18.1 ± 0.5 kcal/mol
barrier: 79.0 ± 0.5 kcal/mol

reactant: CC(CCl)=C1CC1
product: C/C(=C/Cl)C1=CC1.[H][H]
reaction energy: +48.6 ± 0.5 kcal/mol
barrier: 85.4 ± 0.5 kcal/mol

reactant: CCSC(N)(CC)OC
product: CCC(=N)OC.CCS
reaction energy: +6.0 ± 0.6 kcal/mol
barrier: 38.0 ± 0.6 kcal/mol

reactant: CCSC(N)(CC)OC
product: C/C=C(\N)OC.CCS
reaction energy: +18.8 ± 0.6 kcal/mol
barrier: 41.4 ± 0.6 kcal/mol

reactant: CCSC(N)(CC)OC
product: CCSC(=O)CC.CN
reaction energy: -3.3 ± 0.6 kcal/mol
barrier: 72.1 ± 0.6 kcal/mol

reactant: CCSC(N)(CC)OC
product: C=C.CCC(N)(S)OC
reaction energy: +25.3 ± 0.6 kcal/mol
barrier: 78.0 ± 0.6 kcal/mol

reactant: CCSC(N)(CC)OC
product: CC.CCSC(=N)OC
reaction energy: +7.3 ± 0.6 kcal/mol
barrier: 95.5 ± 0.6 kcal/mol